Calculated reactions, lowest barriers found (electronic energies, gas phase; reactants and products apart; from a machine-learned potential)

Start: C1=CCC=C1.COC(=O)C1CS1
  COC(=O)[C@]1([C@H]2C=CCC2)CS1   activation energy 205 ± 4 kJ/mol; ΔE = -92 ± 4 kJ/mol  (addition)
  CO/C(OC1CC=CC1)=C1/CS1   activation energy 237 ± 4 kJ/mol; ΔE = 103 ± 4 kJ/mol  (addition)

Start: C#CCC1CS1.C1=CCC=C1
  C=C(CC1CS1)C1C=CC=C1   activation energy 148 ± 3 kJ/mol; ΔE = -153 ± 3 kJ/mol  (addition)
  C1=CC(/C=C/CC2CS2)C=C1   activation energy 152 ± 3 kJ/mol; ΔE = -153 ± 3 kJ/mol  (addition)

Start: C1=CCC=C1.NC(=O)C1CS1
  N[C@]1([C@H]2CS2)O[C@@H]2C=C[C@H]1C2   activation energy 149 ± 3 kJ/mol; ΔE = 35 ± 3 kJ/mol  ([4+2] cycloaddition)
  NC(=O)[C@H]1CS[C@H]2C=C[C@@H]1C2   activation energy 183 ± 3 kJ/mol; ΔE = -140 ± 3 kJ/mol
  NC(=O)[C@]1([C@H]2C=CCC2)CS1   activation energy 205 ± 3 kJ/mol; ΔE = -93 ± 3 kJ/mol  (addition)
  N=C(OC1CC=CC1)C1CS1   activation energy 215 ± 3 kJ/mol; ΔE = 2 ± 3 kJ/mol  (addition)
  NC(=O)[C@H]1S[C@H]1[C@@H]1C=CCC1   activation energy 223 ± 3 kJ/mol; ΔE = -91 ± 3 kJ/mol  (addition)
  NC(=O)[C@H]1S[C@H]1[C@H]1C=CCC1   activation energy 225 ± 3 kJ/mol; ΔE = -91 ± 3 kJ/mol  (addition)
  O=C(N[C@H]1C=CCC1)[C@@H]1CS1   activation energy 226 ± 3 kJ/mol; ΔE = -67 ± 3 kJ/mol  (addition)
  O=C(NC1CC=CC1)C1CS1   activation energy 287 ± 3 kJ/mol; ΔE = -66 ± 3 kJ/mol  (addition)

Start: C1=CCC=C1.FC(F)C1CS1
  FC(F)[C@]1([C@H]2C=CCC2)CS1   activation energy 209 ± 3 kJ/mol; ΔE = -92 ± 3 kJ/mol  (addition)
  FC(F)([C@H]1C=CCC1)[C@H]1CS1   activation energy 237 ± 3 kJ/mol; ΔE = -97 ± 3 kJ/mol  (addition)
  FC(F)[C@]1([C@@H]2C=CCC2)CS1   activation energy 327 ± 4 kJ/mol; ΔE = -90 ± 3 kJ/mol  (addition)

Start: C=[N+]=[N-].N#CC1CS1
  C1N=NN=C1C1CS1   activation energy 69 ± 2 kJ/mol; ΔE = -68 ± 2 kJ/mol  ([3+2] cycloaddition)
  C1N=NC(C2CS2)=N1   activation energy 88 ± 2 kJ/mol; ΔE = -121 ± 2 kJ/mol  ([3+2] cycloaddition)
  C=N/N=S1/CC1C#N   activation energy 124 ± 2 kJ/mol; ΔE = 76 ± 2 kJ/mol  (addition)
  C=[N+]=NC(C#N)C[S-]   activation energy 189 ± 9 kJ/mol; ΔE = 118 ± 9 kJ/mol
  C=NN=C.N#CC=S   activation energy 239 ± 2 kJ/mol; ΔE = 34 ± 2 kJ/mol

Start: C=[N+]=[N-].c1ccc(C2CS2)cc1
  C1=C[C@H]2N=NC[C@H]2C=C1[C@H]1CS1   activation energy 115 ± 4 kJ/mol; ΔE = -14 ± 4 kJ/mol  ([3+2] cycloaddition)
  C1=C[C@H]2N=NC[C@H]2C([C@@H]2CS2)=C1   activation energy 116 ± 4 kJ/mol; ΔE = -19 ± 4 kJ/mol  ([3+2] cycloaddition)
  C=NN1[C@H]2C=CC=C[C@]21[C@H]1CS1   activation energy 204 ± 4 kJ/mol; ΔE = 108 ± 4 kJ/mol  (cycloaddition)
  C=NN=C.S=Cc1ccccc1   activation energy 236 ± 4 kJ/mol; ΔE = 8 ± 4 kJ/mol
  C=N/N=C\c1ccccc1.C=S   activation energy 269 ± 9 kJ/mol; ΔE = 35 ± 4 kJ/mol